Calculated reactions, lowest barriers found (electronic energies, gas phase; products apart; closed-shell steps only; from a machine-learned potential)

{
 "reactant": "C[C@]12O[C@H]1OC[C@]2(F)Br",
 "reactions_ev": [
  {
   "product": "C[C@@H]1OC[C@](F)(Br)C1=O",
   "barrier": 2.23,
   "reaction_energy": -0.59,
   "error": 0.03
  },
  {
   "product": "Br.C[C@]12O[C@H]1OC=C2F",
   "barrier": 2.45,
   "reaction_energy": 1.05,
   "error": 0.03,
   "type": "loss of hydrogen bromide"
  },
  {
   "product": "C[C@]1(O)[C]OC[C@]1(F)Br",
   "barrier": 2.57,
   "reaction_energy": 1.53,
   "error": 0.03
  },
  {
   "product": "C=C1[C@@H](O)OC[C@]1(F)Br",
   "barrier": 2.69,
   "reaction_energy": -0.32,
   "error": 0.03
  },
  {
   "product": "C[C@H]1C(=O)OC[C@]1(F)Br",
   "barrier": 2.75,
   "reaction_energy": -1.59,
   "error": 0.09
  },
  {
   "product": "C[C@]12O[C@H]1OC=C2Br.F",
   "barrier": 3.16,
   "reaction_energy": 0.56,
   "error": 0.03,
   "type": "loss of hydrogen fluoride"
  },
  {
   "product": "C[C@]12O[C@H]1O[C@H](Br)[C@@H]2F",
   "barrier": 3.21,
   "reaction_energy": 0.09,
   "error": 0.03
  },
  {
   "product": "C[C@]1(F)O[C@H]2OC[C@]21Br",
   "barrier": 3.72,
   "reaction_energy": 0.34,
   "error": 0.03
  }
 ]
}

---

{
 "reactant": "CCCC#CN(CC)CS",
 "reactions_ev": [
  {
   "product": "C=S.CCCC=C=NCC",
   "barrier": 1.19,
   "reaction_energy": 0.52,
   "error": 0.03
  },
  {
   "product": "CCCC1[C]N(CC)CS1",
   "barrier": 1.2,
   "reaction_energy": -0.35,
   "error": 0.03
  },
  {
   "product": "CCCC#C[NH+](CC)C[S-]",
   "barrier": 1.58,
   "reaction_energy": 1.26,
   "error": 0.03,
   "type": "[1,3] hydrogen shift"
  },
  {
   "product": "C=C.CCCC=C=NCS",
   "barrier": 2.34,
   "reaction_energy": 0.58,
   "error": 0.03,
   "type": "loss of ethylene"
  },
  {
   "product": "C=C.CCCC#CNCS",
   "barrier": 3.45,
   "reaction_energy": 1.11,
   "error": 0.03,
   "type": "loss of ethylene"
  },
  {
   "product": "C#CN(CC)CS.C=CC",
   "barrier": 4.73,
   "reaction_energy": 1.24,
   "error": 0.03,
   "type": "loss of propene"
  }
 ]
}

---

{
 "reactant": "CB1N[C@H](C)C[C@@H](C)O1",
 "reactions_ev": [
  {
   "product": "C=CCC(C)NB(C)O",
   "barrier": 3.07,
   "reaction_energy": 0.6,
   "error": 0.03
  },
  {
   "product": "C=CCC(C)OB(C)N",
   "barrier": 3.68,
   "reaction_energy": 0.72,
   "error": 0.03
  },
  {
   "product": "C/C=C\\C(C)OB(C)N",
   "barrier": 3.73,
   "reaction_energy": 0.72,
   "error": 0.03
  },
  {
   "product": "C/C=N/B(C)OC(C)C",
   "barrier": 5.07,
   "reaction_energy": 1.12,
   "error": 0.03
  },
  {
   "product": "CC[C@@H]1NB(C)O[C@@H]1C",
   "barrier": 5.07,
   "reaction_energy": 0.22,
   "error": 0.03
  }
 ]
}

---

{
 "reactant": "CN[C@H](O)[C@@]1(C)CO1",
 "reactions_ev": [
  {
   "product": "CC1(C=O)CO1.CN",
   "barrier": 1.72,
   "reaction_energy": 0.71,
   "error": 0.02,
   "type": "loss of methylamine"
  },
  {
   "product": "C/N=C\\C1(C)CO1.O",
   "barrier": 2.52,
   "reaction_energy": 0.78,
   "error": 0.03,
   "type": "loss of water"
  },
  {
   "product": "C=C(CO)C(O)NC",
   "barrier": 2.69,
   "reaction_energy": -0.19,
   "error": 0.03
  },
  {
   "product": "CN[C@H](O)[C@H](C)C=O",
   "barrier": 2.72,
   "reaction_energy": -0.71,
   "error": 0.09
  },
  {
   "product": "CNC(=O)C(C)CO",
   "barrier": 2.78,
   "reaction_energy": -1.6,
   "error": 0.02
  }
 ]
}